Calculated relative energies of isomers, kcal/mol (electronic energies, gas phase; best shapes found; ±0.6 kcal/mol)

isomer,energy
CCC#C/N=[NH+]\[O-],0.0
CCC#C/N=[NH+]/[O-],3.9
CC=C=C=NNO,10.1
CCC#CN1NO1,52.5

---

isomer,energy
C/N=C(/CO)C(F)(Cl)SC,0.0
CN(O)[C@H]1CCS[C@]1(F)Cl,16.1
C=C(N(C)O)C(F)(Cl)SC,35.9

---

isomer,energy
CCCOC(=O)C(C)F,0.0
CCCOC(F)C(C)=O,13.9
CCCOC(C)(F)C=O,16.4
C=CC(O)(F)OCCC,16.8
CCCO[C@]1(F)O[C@H]1C,29.8

---

isomer,energy
CC(=O)SCC(S)Br,0.0
C[C@]1(Br)O[C@H](S)CS1,7.2
CC(=S)OC(S)CBr,13.0
CC(O)(Br)SCC=S,19.2
C=C(Br)OC(S)CS,31.4

---

isomer,energy
CCC1CCCCC1=O,0.0
CCC1=C(O)CCCC1,9.8
CCCCC(=C=O)CC,26.6
C=CCC(CC)C(=C)O,31.5
C=CCC(O)C(=C)CC,37.4

---

isomer,energy
N[C@]1(O)SC(O)=C[C@H]1O,0.0
N[C@](O)(S)[C@H](O)C=C=O,12.2
N[C@](O)(S)[C@H](O)C#CO,43.5
[NH3+][C@](O)([S-])[C@H](O)C#CO,57.6